Reactions found by calculation (gas phase, no zero-point energy; reactants and products apart; machine-learned potential)

C1[C@H]2C[C@@]12[CH:2]=[O:1].CN1C[C:3]1=C=[NH:4]>>CN1C[C@@:3]1(C#[N:4])[C@H:2]([C@]12C[C@H]1C2)[OH:1]
broken N4–H5; formed O1–H5, C2–C3
Ea = 4.9 ± 0.8 kcal/mol; reaction energy -54.1 ± 0.8 kcal/mol

COC/[C:1](C)=C/N[OH:2]>>COC[CH:1](C)/C=[NH+]\[O-:2]
broken O2–H3; formed C1–H3
Ea = 37.2 ± 0.6 kcal/mol; reaction energy -4.2 ± 0.6 kcal/mol

COC/C(=C/[NH:2][OH:3])[CH3:1]>>COCC(C=[NH:2])=[CH2:1].[OH2:3]
broken C1–H4, N2–O3; formed O3–H4
Ea = 43.8 ± 2.1 kcal/mol; reaction energy -28.2 ± 0.6 kcal/mol

C[C:4]#[C:3]C/[C:1](=N\[CH3:2])C1CO1>>C/[CH:4]=[C:3]1\C[C@@:1]1(N=[CH2:2])[C@@H]1CO1
broken C2–H5; formed C1–C3, C4–H5
Ea = 51.2 ± 0.7 kcal/mol; reaction energy 9.5 ± 0.7 kcal/mol

CC#CC/C(=N\C)[CH:1]1[CH2:2][O:3]1>>CC#CC/C(=N\C)[CH2:1][CH:2]=[O:3]
broken C1–O3, C2–H4; formed C1–H4
Ea = 55.2 ± 2.1 kcal/mol; reaction energy -21.0 ± 0.7 kcal/mol

CC#CC/C(=N\C)[CH:1]1[CH2:2][O:3]1>>CC#CC/C(=N\C)[C:1]([CH3:2])=[O:3]
broken C1–H4, C2–O3; formed C2–H4
Ea = 63.9 ± 2.1 kcal/mol; reaction energy -28.3 ± 0.7 kcal/mol

C(/C(CC([NH2:2])=[O:3])=N/[CH3:1])=[O:4]>>C(=C(/CC(=[NH:2])[OH:3])N=[CH2:1])/[OH:4]
broken C1–H5, N2–H6; formed O3–H5, O4–H6
Ea = 42.1 ± 0.6 kcal/mol; reaction energy 22.7 ± 0.6 kcal/mol

C/N=C(/C=O)CC([NH2:1])=[O:2]>>C/N=C(/C=O)CC(=[NH:1])[OH:2]
broken N1–H3; formed O2–H3
Ea = 48.1 ± 0.6 kcal/mol; reaction energy 14.0 ± 0.6 kcal/mol

C/N=C(\CC(=O)[NH2:1])[CH:2]=[O:3]>>C/N=C1\CC(=O)[NH:1][CH:2]1[OH:3]
broken N1–H4; formed N1–C2, O3–H4
Ea = 53.0 ± 0.6 kcal/mol; reaction energy -3.7 ± 0.6 kcal/mol

C/N=C(\CC([NH2:1])=[O:2])[CH:3]=[O:4]>>C/N=C1\CC(=[NH:1])[O:2][CH:3]1[OH:4]
broken N1–H5; formed O2–C3, O4–H5
Ea = 56.6 ± 0.6 kcal/mol; reaction energy 12.7 ± 0.6 kcal/mol

C/[N:2]=C(/C=O)[CH2:1][C:3](=O)[NH2:4]>>C[NH:2]C(C=O)=[CH2:1].O=[C:3]=[NH:4]
broken C1–C3, N4–H5; formed N2–H5
Ea = 61.0 ± 0.6 kcal/mol; reaction energy 16.2 ± 0.6 kcal/mol